Isomers by computed energy, kcal/mol (gas phase, electronic energies; best shapes found; from a machine-learned potential, ±0.8 kcal/mol)

C=C1C=C(Br)OC1Cl  0.0
O=C(Br)C=C=CCCl  4.9
C#C/C=C(/Br)OCCl  35.6

NC/C(=N/S)C(=S)ON=C=S  0.0
NCC1=NSC1(S)ON=C=S  11.1
S=C=NOC1(S)NC/C1=N/S  14.6
NCC(=C=S)N(S)C(=S)N=O  24.8